Calculated barriers for different R in [R]C=N with nitrone ([3+2] cycloaddition) (gas phase, electronic energies; relative to separate molecules; lowest routes found; ±0.7 kcal/mol)

R = formyl: C=[N+](C)[O-].N=CC=O → CN1CNC(C=O)O1

R,barrier / kcal/mol,reaction energy / kcal/mol
formyl,3,-24
carbamoyl,5,-24
2-oxopropyl,7,-26
difluoromethyl,7,-26
cyclobutyl,9,-25
carboxymethyl,10,-24
H,11,-26
isopropyl,12,-25
isopropenyl,13,-20
4-fluorophenyl,13,-21
tert-butyl,17,-25